Isomers by computed energy, kcal/mol (gas phase, no zero-point energy; best shapes found)

isomer,energy
[O-]/C=C1/OBN=[S+]1,0.0
O=C=C1OBNS1,11.8 ± 0.5
[O-]C1=COBN=[S+]1,20.2 ± 2.1
[O-]C#C/[S+]=N\BO,22.3 ± 0.5
[O-]C=C=[S+]/N=B/O,43.5 ± 0.5